Computed reactant, transition state and product (gas phase, electronic energies; from a machine-learned potential, ±0.03 eV)

CC(C)CC/C(S)=C(/N)O → CC(C)CC/C(S)=C(/[NH3+])[O-] ([1,3] hydrogen shift)

Reactant (Å):
C 1.73 -2.69 -0.60
C 1.51 -1.20 -0.82
C 2.67 -0.41 -0.23
C 0.16 -0.78 -0.24
C -0.23 0.66 -0.55
C -1.59 1.02 -0.03
S -3.01 0.27 -0.78
C -1.79 1.92 0.95
N -2.98 2.20 1.60
O -0.74 2.65 1.43
H 1.76 -2.92 0.47
H 0.92 -3.28 -1.04
H 2.67 -3.03 -1.04
H 1.48 -1.02 -1.90
H 3.62 -0.75 -0.63
H 2.69 -0.54 0.86
H 2.58 0.66 -0.44
H 0.18 -0.92 0.84
H -0.61 -1.45 -0.63
H -0.21 0.81 -1.64
H 0.50 1.35 -0.12
H -3.00 -0.90 -0.12
H -3.75 1.69 1.20
H -3.19 3.19 1.61
H -0.94 2.86 2.34

Transition state (Å), 1.64 eV above it:
C 1.72 -2.70 -0.70
C 1.51 -1.20 -0.92
C 2.71 -0.43 -0.39
C 0.21 -0.75 -0.27
C -0.14 0.72 -0.51
C -1.49 1.09 0.03
S -2.96 0.54 -0.78
C -1.60 1.87 1.12
N -2.87 2.30 1.76
O -0.74 2.47 1.89
H 1.80 -2.92 0.37
H 0.87 -3.27 -1.09
H 2.62 -3.05 -1.19
H 1.43 -1.02 -1.99
H 3.64 -0.80 -0.83
H 2.79 -0.54 0.70
H 2.64 0.64 -0.61
H 0.26 -0.93 0.81
H -0.61 -1.38 -0.65
H -0.12 0.92 -1.59
H 0.60 1.36 -0.04
H -2.99 -0.73 -0.36
H -3.41 1.53 2.14
H -3.47 2.87 1.17
H -1.95 2.80 2.40

Product (Å), at 0.83 eV:
C 1.70 -2.71 -0.74
C 1.52 -1.21 -0.95
C 2.75 -0.46 -0.44
C 0.24 -0.73 -0.28
C -0.11 0.74 -0.53
C -1.41 1.14 0.09
S -2.92 0.64 -0.64
C -1.38 1.92 1.22
N -2.89 2.26 1.78
O -0.54 2.44 1.93
H 1.79 -2.93 0.33
H 0.84 -3.26 -1.13
H 2.60 -3.07 -1.23
H 1.43 -1.02 -2.03
H 3.66 -0.85 -0.88
H 2.83 -0.56 0.64
H 2.70 0.61 -0.67
H 0.32 -0.89 0.80
H -0.59 -1.35 -0.63
H -0.15 0.91 -1.61
H 0.67 1.38 -0.12
H -3.05 -0.61 -0.16
H -3.39 1.41 2.04
H -3.44 2.75 1.10
H -2.70 2.84 2.60

Changing bonds at start, saddle and product (Å; atoms numbered as listed): O10-H25 0.96, 1.35, 2.30; N9-H25 2.27, 1.24, 1.01